Computed reactions and barriers (electronic energies, gas phase; reactants and products apart; closed-shell steps only; machine-learned potential)

reactant: C[NH:3]C.NCC[CH:1]=[NH:2]
product: C[N:3](C)[CH:1](CCN)[NH2:2]
bonds: broken N3–H4; formed C1–N3, N2–H4
barrier: 40 ± 1 kcal/mol
reaction energy: -15 ± 1 kcal/mol

reactant: C[NH:3]C.N=[CH:1][CH2:2]CN
product: C[N:3](C)[CH:1]=N.NC[CH3:2]
bonds: broken C1–C2, N3–H4; formed C1–N3, C2–H4
barrier: 70 ± 1 kcal/mol
reaction energy: -8 ± 1 kcal/mol

reactant: C[NH:3][CH3:4].NCC[CH:1]=[NH:2]
product: C[NH:3][CH:1](CCN)[NH:2][CH3:4]
bonds: broken N3–C4; formed C1–N3, N2–C4
barrier: 75 ± 1 kcal/mol
reaction energy: -15 ± 1 kcal/mol

reactant: C[NH:3]C.NCC[CH:1]=[NH:2]
product: C[N:3](C)[NH:2][CH2:1]CCN
bonds: broken N3–H4; formed C1–H4, N2–N3
barrier: 77 ± 1 kcal/mol
reaction energy: 6 ± 1 kcal/mol

reactant: C[NH:4]C.NC[CH2:2][CH:1]=[NH:3]
product: C[N:4](C)[CH2:2]CN.[CH:1][NH2:3]
bonds: broken C1–C2, N4–H5; formed C2–N4, N3–H5
barrier: 103 ± 1 kcal/mol
reaction energy: 45 ± 1 kcal/mol


reactant: CCC[CH:1]=[NH:2].CN[CH3:3]
product: CCC[CH:1]([NH2:2])[CH2:3]NC
bonds: broken C3–H4; formed C1–C3, N2–H4
barrier: 60 ± 2 kcal/mol
reaction energy: -21 ± 1 kcal/mol